Calculated relative energies of isomers, kJ/mol (gas phase, no zero-point energy; best shapes found; machine-learned potential, ±2 kJ/mol)

isomer,energy
N/C(Br)=C1/NC(F)CC1=S,0
N=C(Br)C1=C(S)CC(F)N1,24
N=C(Br)[C@@H]1N[C@H](F)C=C1S,50
N/C(Br)=C1/NC(F)C=C1S,57

isomer,energy
CP(C)B1CCC=N1,0
CPB(C)CCC#N,38
CPCBCCC#N,67
CP(C)BCCC#N,67
CP(C)BN=C1CC1,138
CP(C)BCC=C=N,178